[3,3] sigmatropic shift: 10 computed examples (gas phase, no zero-point energy; closed-shell steps only; ±0.6 kcal/mol)

barrier in kcal/mol
- C=C=NSC#CS → N#CCC(S)=C=S: 7.3
- C#CSC(C=C)/C=C/O → C=C/C=C/C(O)C=C=S: 19.8
- O=C=NC(F)(Cl)OC1=CC1 → O=C1CC1C(=O)/N=C(\F)Cl: 24.6
- C=CC(=S)NS/C=C\C → C=CC(=N)SC(C)C=S: 25.8
- FC#CC1NOC12C=C2 → FC1=C=CNOC2=CC12: 27.6
- C#CC(N)(CC)ON=C → CCC(N)=C=CCN=O: 34.6
- COC(=O)N(Cl)C1C=C1C → CO/C(=N\Cl)OC1C=C1C: 37.3
- C=C[C@@]1(F)ON=CC[C@H]1NO → O=N[C@H]1CC=C(F)[C@H](NO)C1: 49.3
- C=CC(OO)N(C)C=O → C/N=C/OC/C=C/OO: 53.3
- C=C1CCC(=O)C(F)C1=S → F/C=C1\CCC(=C=S)CO1: 61.5